Lowest calculated barriers found (gas phase, electronic energies; relative to the pair in contact; products in contact; from a machine-learned potential)

**C=[N+]([O-])[O-].O=C1C=C(c2ccccc2)C(=O)N1**

| product | barrier (kcal/mol) | reaction energy (kcal/mol) | kind |
|---|---|---|---|
| C=[N+]([O-])OC1C(=O)NC([O-])=C1c1ccccc1 | 10.2 ± 1.2 | 1.8 ± 1.2 | addition |

**C=[N+]([O-])[O-].O=C1C=CC(=O)C(C2CCC2)=C1**

| product | barrier (kcal/mol) | reaction energy (kcal/mol) | kind |
|---|---|---|---|
| C=[N+]([O-])O.O=C1C=CC([O-])=CC1=C1CCC1 | 15.7 ± 1.1 | 1.3 ± 1.1 | hydrogen transfer between molecules |
| C=[N+]([O-])O.O=C1C=CC(=O)C(C2C[CH-]C2)=C1 | 46.7 ± 2.4 | 40.9 ± 2.5 | hydrogen transfer between molecules |

**F.[C-]#CC(F)(F)F**

| product | barrier (kcal/mol) | reaction energy (kcal/mol) | kind |
|---|---|---|---|
| F/C=[C-]\C(F)(F)F | 25.4 ± 0.5 | 9.2 ± 0.5 | addition |
| FC=C=C(F)F.[F-] | 69.5 ± 0.5 | 28.6 ± 0.5 |  |